Computed reactions, easiest found (gas phase, electronic energies; products apart; closed-shell steps only; machine-learned potential)

Start: CSC1(Cl)CNO1
→ CSC1=CNO1.Cl: barrier 118 ± 2 kJ/mol, ΔE 95 ± 2 kJ/mol  (loss of hydrogen chloride)
→ C/[S+]=C(\Cl)CN[O-]: barrier 165 ± 9 kJ/mol, ΔE 93 ± 9 kJ/mol  (ring opening)
→ C=N.CSC(=O)Cl: barrier 258 ± 9 kJ/mol, ΔE -176 ± 2 kJ/mol  (retro-[2+2] cycloaddition)

Start: CSCN1CCC1=O
→ C=C.CSCN=C=O: barrier 245 ± 2 kJ/mol, ΔE 76 ± 2 kJ/mol  (retro-[2+2] cycloaddition)
→ C=C=O.C=NCSC: barrier 292 ± 2 kJ/mol, ΔE 168 ± 2 kJ/mol  (retro-[2+2] cycloaddition)
→ C=NC(=O)CCSC: barrier 347 ± 3 kJ/mol, ΔE 21 ± 2 kJ/mol
→ CSCNCC=C=O: barrier 361 ± 2 kJ/mol, ΔE 84 ± 2 kJ/mol
→ CSCN1CC=C1O: barrier 379 ± 2 kJ/mol, ΔE 145 ± 2 kJ/mol  ([1,3] hydrogen shift)